Computed reactions, easiest found (gas phase, no zero-point energy; reactants and products apart)

# C#CN=C=O.N[C@H]1C[C@H]2CN21

| product | reaction energy (kJ/mol) | barrier (kJ/mol) | kind |
|---|---|---|---|
| O=C=N/[C-]=C/[NH2+][C@H]1C[C@H]2CN21 | 85 ± 3 | 152 ± 3 | addition |


# N/C=C1\CN1C(N)(O)S

| product | reaction energy (kJ/mol) | barrier (kJ/mol) | kind |
|---|---|---|---|
| N/C=C1\C[NH+]1C(N)(O)[S-] | 50 ± 3 | 114 ± 3 | [1,3] hydrogen shift |
| N/C=C1\CN1C(N)=O.S | -35 ± 3 | 124 ± 3 | loss of hydrogen sulfide |
| NC(O)=S.NCC1=NC1 | -29 ± 3 | 134 ± 3 |  |
| N/C=C1\CN1C(N)=S.O | -14 ± 3 | 157 ± 3 | loss of water |
| N.N/C=C1\CN1C(=O)S | -7 ± 3 | 167 ± 3 | loss of ammonia |
| N=C(O)S.NCC1=NC1 | 30 ± 3 | 183 ± 3 |  |


# C=C(C)C(C)OC=O

| product | reaction energy (kJ/mol) | barrier (kJ/mol) | kind |
|---|---|---|---|
| C/C=C(\C)COC=O | 6 ± 1 | 179 ± 1 | [3,3] sigmatropic shift |
| C=CC(=C)C.O=CO | 57 ± 1 | 204 ± 1 | loss of formic acid |
| CC=C(C)C.O=C=O | -77 ± 1 | 207 ± 1 | loss of carbon dioxide |
| C=C1C[C@H](O)O[C@H]1C | 19 ± 1 | 239 ± 1 |  |
| CC(=O)C(C)CC=O | -19 ± 1 | 291 ± 1 |  |
| C=C1COCOC1C | 72 ± 1 | 303 ± 1 |  |


# CCC1(C(=O)F)CN1

| product | reaction energy (kJ/mol) | barrier (kJ/mol) | kind |
|---|---|---|---|
| C=[NH+]/C(CC)=C(\[O-])F | 27 ± 2 | 178 ± 2 | ring opening |
| CC[C@]12CN1[C@]2(O)F | 138 ± 2 | 286 ± 2 |  |
| CCC12CN1C2=O.F | 173 ± 2 | 309 ± 2 | loss of hydrogen fluoride |
| CC[C@]12N[C@H]1[C@@]2(O)F | 192 ± 2 | 347 ± 2 |  |
| C=C.O/C(F)=C1\CN1 | 290 ± 2 | 353 ± 2 | loss of ethylene |
| CCC1=NC1.O=CF | 147 ± 2 | 429 ± 9 |  |


# BrC12C=C1CCCC2

| product | reaction energy (kJ/mol) | barrier (kJ/mol) | kind |
|---|---|---|---|
| Br.C1=C2C=C2CCC1 | 152 ± 2 | 136 ± 2 | loss of hydrogen bromide |
| C=CCC1(Br)CC1=C | 28 ± 2 | 230 ± 2 |  |
| BrC1C=C=CCCC1 | -27 ± 2 | 268 ± 9 |  |


# C=CC(F)(CNC)NC

| product | reaction energy (kJ/mol) | barrier (kJ/mol) | kind |
|---|---|---|---|
| C=C/C(CNC)=N/C.F | 65 ± 3 | 167 ± 3 | loss of hydrogen fluoride |
| C=C/C(F)=N\C.CNC | 85 ± 3 | 482 ± 3 | loss of dimethylamine |


# C/C(=C\F)C/C(N)=N/C#N

| product | reaction energy (kJ/mol) | barrier (kJ/mol) | kind |
|---|---|---|---|
| C/C(=C\F)CC(=N)N=C=N | 71 ± 3 | 171 ± 3 | [1,5] hydrogen shift |
| CC1(CF)C/C(=N/C#N)N1 | 37 ± 3 | 265 ± 3 |  |
| CC(=C\F)/C=C(\N)NC#N | 72 ± 3 | 277 ± 3 | [1,3] hydrogen shift |
| C=C1C[C@](N)(NC#N)[C@@H]1F | 109 ± 3 | 279 ± 3 |  |
| C[C@]12C[C@@]1(N)N=C=N[C@@H]2F | 193 ± 3 | 295 ± 3 |  |
| C[C@H]1C/C(=N/C#N)N[C@@H]1F | -74 ± 3 | 316 ± 3 |  |


# CC[C@H]1B(CF)N(OC)[C@H]1Cl

| product | reaction energy (kJ/mol) | barrier (kJ/mol) | kind |
|---|---|---|---|
| C/C=C/C(Cl)N(BCF)OC | 31 ± 3 | 196 ± 3 |  |
| CC[C@@H]1[C@H](Cl)N1B(CF)OC | -232 ± 3 | 306 ± 3 |  |


# N=C=C1CCCOC1O

| product | reaction energy (kJ/mol) | barrier (kJ/mol) | kind |
|---|---|---|---|
| NC#CCCCOC=O | 29 ± 3 | 160 ± 3 |  |
| N=C=C(C=O)CCCO | 2 ± 3 | 178 ± 3 |  |
| N#CC1=COCCC1.O | -67 ± 3 | 225 ± 3 | loss of water |
| N=C/C(=C/O)CCC=O | -22 ± 3 | 249 ± 3 |  |
| N=C=CCCCOC=O | -20 ± 3 | 267 ± 3 |  |
| O[C@H]1OCCC[C@@]12C=N2 | 64 ± 3 | 280 ± 3 |  |
| N=C1OCCC/C1=C\O | -73 ± 3 | 289 ± 3 | [1,3] shift of a group |


# C/C(=C\C(C)Cl)CP

| product | reaction energy (kJ/mol) | barrier (kJ/mol) | kind |
|---|---|---|---|
| C=C(/C=C\C)CP.Cl | 86 ± 2 | 189 ± 2 | loss of hydrogen chloride |


# C=C1SN=C(C)C1O

| product | reaction energy (kJ/mol) | barrier (kJ/mol) | kind |
|---|---|---|---|
| CC1=NSC(C)C1=O | -70 ± 2 | 219 ± 2 |  |
| C=C1SN[C@]2(C)O[C@H]12 | 79 ± 2 | 298 ± 2 |  |


# CNC(OC)SCP

| product | reaction energy (kJ/mol) | barrier (kJ/mol) | kind |
|---|---|---|---|
| C/N=C\OC.PCS | 60 ± 2 | 129 ± 2 |  |
| C/N=C/SCP.CO | 58 ± 2 | 228 ± 2 | loss of methanol |
| C=P.CNC(S)OC | 102 ± 2 | 242 ± 2 |  |
| C=S.CNC(P)OC | 131 ± 2 | 283 ± 2 |  |
| CNC=O.CSCP | -51 ± 2 | 286 ± 2 |  |
| CNC=S.COCP | 43 ± 2 | 302 ± 2 |  |